Calculated relative energies of isomers, kcal/mol (gas phase, no zero-point energy; best shapes found; machine-learned potential, ±0.6 kcal/mol)

| isomer | energy |
|---|---|
| CCC1NC(=O)NC1=O | 0.0 |
| CCC(N=C=O)C(N)=O | 16.0 |
| CCC1NC(=O)N=C1O | 16.1 |
| CCC1N=C(O)NC1=O | 16.1 |
| CCC1NC(O)=NC1=O | 18.1 |
| CCc1[nH]c(=O)[nH]c1O | 23.7 |
| O=C1N[C@@]2(O)CC[C@@H]1N2 | 26.1 |
| CCC(N)C(=O)N=C=O | 26.7 |

---

| isomer | energy |
|---|---|
| O=C(CP(=O)(O)O)NCCl | 0.0 |
| O=P(O)(O)/C=C(\O)NCCl | 12.3 |
| O=P(O)(O)C/C(O)=N/CCl | 14.6 |
| O=P(O)(O)/C=C(/O)NCCl | 16.6 |

---

| isomer | energy |
|---|---|
| CN(C)c1cc(=O)[nH]c(=O)[nH]1 | 0.0 |
| CN(C)c1cc(O)[nH]c(=O)n1 | 12.8 |
| CN(C)C1=CC(=O)[NH2+]C([O-])=N1 | 34.1 |

---

| isomer | energy |
|---|---|
| C=CC(C)CS[SiH2]C | 0.0 |
| CC1CC[SiH2]CSC1 | 1.0 |
| C=CC(C)CSC[SiH3] | 26.8 |